Calculated reactions (gas phase, no zero-point energy; closed-shell steps only; from a machine-learned potential)

product, barrier (kJ/mol)

From C=CC[C@@H](O)[C@H](O)Cc1ccccc1
O[C@@H]1CCCO[C@@H]1Cc1ccccc1	320 ± 2
C=CC/C(O)=C\Cc1ccccc1.O	347 ± 2  (loss of water)
C=CCC=O.OCCc1ccccc1	429 ± 2

From COC[C@@H](O)[C@H](C)O
C=CC(O)COC.O	313 ± 2  (loss of water)
CO/C=C/C(C)O.O	333 ± 1  (loss of water)
COC/C=C(/C)O.O	335 ± 1  (loss of water)
C.COCC(O)C=O	381 ± 1  (loss of methane)
CC(O)C=O.COC	397 ± 1
CC=O.COCCO	424 ± 1  (loss of acetaldehyde)

From OCC(O)Cc1ccc(Cl)cc1
C=C1C=CC(Cl)=CC1.O=CCO	254 ± 4
O.OC/C=C/c1ccc(Cl)cc1	308 ± 4  (loss of water)
O.O/C=C/Cc1ccc(Cl)cc1	319 ± 4  (loss of water)
OC[C@@H]1C[C@@]2(C=CC(Cl)=CC2)O1	354 ± 4
Cc1ccc(Cl)cc1.O=CCO	369 ± 4
O[C@@H]1CO[C@@]2(C=CC(Cl)=CC2)C1	386 ± 9
CO.O=CCc1ccc(Cl)cc1	398 ± 4  (loss of methanol)
C=O.OCCc1ccc(Cl)cc1	450 ± 4  (loss of formaldehyde)

From C#CC[C@@H](O)[C@H](O)Cc1cccs1
C#CC[C@@H](O)[C@H]1C[C@H]2SC=C[C@@H]2O1	344 ± 4
C#CCC=O.OCCc1cccs1	420 ± 4

From CC#C[C@@H](O)[C@@H](O)CC(C)(C)C
CC(C)(C)CC=O.CC=C=CO	198 ± 2
CC#C/C=C(\O)CC(C)(C)C.O	311 ± 2  (loss of water)
C#CC.CC(C)(C)CC(O)C=O	364 ± 2
CC#CC(O)C=O.CC(C)(C)C	384 ± 2

From N#Cc1ccc([C@@H](O)[C@@H](O)C[SiH3])cc1
N#CC1=CC=C2[C@H](C1)O[C@@H](C[SiH3])[C@@H]2O	360 ± 4
N#CC1=C[C@H]2O[C@@H](C[SiH3])[C@H](O)[C@@H]2C=C1	381 ± 4